Lowest calculated barriers found (electronic energies, gas phase; relative to separate molecules; ±0.7 kcal/mol)

**C#N.C=NCOC(F)(F)F**

| product | barrier (kcal/mol) | reaction energy (kcal/mol) | kind |
|---|---|---|---|
| N=CC/N=C\OC(F)(F)F | 36.4 | -13.7 | addition |
| C=NC/N=C\OC(F)(F)F | 39.2 | -7.0 | addition |
| C=NC(C=N)OC(F)(F)F | 91.3 | -7.9 | addition |
| N=C/C=N/COC(F)(F)F | 93.9 | -11.9 | addition |